Calculated reaction energies (electronic energies, gas phase; relative to separate molecules; products apart, ions in contact; closed-shell steps only; from a machine-learned potential)

reactant: CC1=C(O)CSC(C)(N)C1
product: C/C(N)=C\C(C)=C(\O)CS
reaction energy: 54 ± 3 kJ/mol

reactant: CC1=C(O)CSC(C)(N)C1
product: C[C@@H]1C[C@@](C)(N)SCC1=O
reaction energy: -44 ± 3 kJ/mol

reactant: CC1=C(O)CSC(C)(N)C1
product: CSC(C)(N)CC(C)=C=O
reaction energy: 70 ± 3 kJ/mol

reactant: CC#CC1C(=O)OCC1(C)C
product: C=C(C)COC(=O)C=C=CC
reaction energy: 75 ± 2 kJ/mol

reactant: CC#CC1C(=O)OCC1(C)C
product: CC#CC(=C=O)C(C)(C)CO
reaction energy: 127 ± 2 kJ/mol

reactant: CC#CC1C(=O)OCC1(C)C
product: CC#CC(C=O)C(C)(C)C=O
reaction energy: 97 ± 2 kJ/mol

reactant: CC#CC1C(=O)OCC1(C)C
product: CC1=C=C2C(OCC2(C)C)O1
reaction energy: 235 ± 2 kJ/mol

reactant: c1coc(C2COOC2)c1
product: C=O.O=CCc1ccco1
reaction energy: -150 ± 2 kJ/mol

reactant: c1coc(C2COOC2)c1
product: O/C=C\C=C=C1COOC1
reaction energy: 150 ± 2 kJ/mol

reactant: c1coc(C2COOC2)c1
product: C=C(COO)c1ccco1
reaction energy: 43 ± 2 kJ/mol

reactant: C=C1[C@@H]2C(=S)[C@H]12.O=CCB(O)S
product: C=C1C=C2S[C@@H](CB(O)S)O[C@@H]12
reaction energy: -158 ± 4 kJ/mol

reactant: C=C1[C@@H]2C(=S)[C@H]12.O=CCB(O)S
product: C=C1C=C(SSB(O)CC=O)C1
reaction energy: -200 ± 4 kJ/mol

reactant: C=C1[C@@H]2C(=S)[C@H]12.O=CCB(O)S
product: C=C1CC1C#[S+].O=CCB([O-])S
reaction energy: 101 ± 4 kJ/mol

reactant: C=C1[C@@H]2C(=S)[C@H]12.O=CCB(O)S
product: O=CCB(S)OC[C@@H]1[C@H]2C(=S)[C@@H]12
reaction energy: -62 ± 4 kJ/mol

reactant: CP(O)C#CN.OC1CC1=C=S
product: CP=C=C=N.O.O=CCC=C=S
reaction energy: 30 ± 4 kJ/mol

reactant: C[C@@H]1OC[SiH2][C@H]1[C@H](N)O
product: C[C@@H]1OC[SiH2][C@H]1C=O.N
reaction energy: 34 ± 3 kJ/mol

reactant: C[C@@H]1OC[SiH2][C@H]1[C@H](N)O
product: C[C@@H]1OC[SiH2][C@H]1C=N.O
reaction energy: 48 ± 3 kJ/mol

reactant: C=C(/N=N/C(C)ON)NCC
product: C=C(NCC)N/N=C(/C)ON
reaction energy: -10 ± 3 kJ/mol

reactant: CN(S)PC#N
product: C#N.C[N+](=P)[S-]
reaction energy: 127 ± 2 kJ/mol

reactant: CN(S)PC#N
product: C=NS.N=C=P
reaction energy: 178 ± 2 kJ/mol

reactant: CN(S)PC#N
product: CN(C#N)PS
reaction energy: -67 ± 2 kJ/mol

reactant: c1cc(C2COOC2)ccn1
product: C=O.O=CCc1ccncc1
reaction energy: -149 ± 3 kJ/mol

reactant: c1cc(C2COOC2)ccn1
product: C=C(COO)c1ccncc1
reaction energy: 45 ± 3 kJ/mol

reactant: CC[C@@H]([SiH3])C[C@@H](C)CO
product: CCC(CC(C)C)[SiH2]O
reaction energy: -179 ± 3 kJ/mol

reactant: CC[C@@H]([SiH3])C[C@@H](C)CO
product: C=C(C)CC([SiH3])CC.O
reaction energy: 37 ± 3 kJ/mol

reactant: CC[C@@H]([SiH3])C[C@@H](C)CO
product: CC[C@@H](O)C[C@H]([SiH3])CC
reaction energy: -12 ± 3 kJ/mol

reactant: CC[C@@H]([SiH3])C[C@@H](C)CO
product: CC[C@@H]([SiH3])CC[C@@H](C)O
reaction energy: -9 ± 3 kJ/mol

reactant: CC[C@@H]([SiH3])C[C@@H](C)CO
product: C=C.CC(CO)CC[SiH3]
reaction energy: 99 ± 3 kJ/mol

reactant: CC1=C(N(C)S)C(C)S1
product: C/C=C(/C(C)=S)N(C)S
reaction energy: 3 ± 3 kJ/mol

reactant: CC1=C(N(C)S)C(C)S1
product: C/N=C(\C(C)=S)C(C)S
reaction energy: -53 ± 3 kJ/mol

reactant: C=CN=C=C(S)C(=C)C
product: CC1=C(S)C2=NC2CC1
reaction energy: 10 ± 3 kJ/mol